Computed reactant, transition state and product (electronic energies, gas phase; ±1.8 kJ/mol)

O=CCC(Br)Br → C=CBr.O=CBr

10
reactant, positions in Å
C -0.281 0.568 0.182
C 1.107 -0.026 0.197
Br 1.675 -0.470 -1.601
C -1.338 -0.331 -0.426
O -2.399 0.096 -0.806
Br 1.197 -1.580 1.354
H -0.579 0.791 1.210
H -0.272 1.504 -0.375
H 1.849 0.662 0.579
H -1.097 -1.405 -0.489

10
transition state, 214 kJ/mol above the reactant
C -0.298 0.664 0.546
C 0.980 0.140 0.654
Br 1.074 -0.569 -2.014
C -0.954 -0.371 -0.795
O -1.831 0.136 -1.404
Br 1.220 -1.452 1.555
H -1.019 0.402 1.310
H -0.376 1.660 0.132
H 1.878 0.587 0.265
H -0.811 -1.389 -0.425

10
product, 61 kJ/mol relative to the reactant
C -0.176 1.091 1.094
C 0.936 0.382 0.968
Br 0.811 -0.843 -2.556
C -0.841 -0.961 -1.539
O -1.832 -0.401 -1.850
Br 1.089 -1.384 1.612
H -1.056 0.700 1.583
H -0.211 2.095 0.698
H 1.833 0.734 0.486
H -0.690 -1.608 -0.672

Changing bonds at start, saddle and product (Å; atoms numbered as listed): C1–C4 1.51, 1.82, 3.40; C2–Br3 1.94, 2.76, 3.73; Br3–C4 3.24, 2.37, 1.94